Computed barriers for different R in [R]CN with methyl vinyl ether (addition) (electronic energies, gas phase; relative to separate molecules; closed-shell steps only; lowest routes found; machine-learned potential, ±0.6 kcal/mol)

R = formyl: C=COC.NCC=O → COCCNCC=O

barrier, reaction energy (kcal/mol)
R = methylthio, 62, -15
R = cyclobutyl, 59, -14
R = formyl, 60, -14
R = H, 57, -12
R = difluoromethyl, 61, -14